Loss of water: 21 computed examples (gas phase, electronic energies; products apart; closed-shell steps only)

reaction energy in kcal/mol
CCSC(=O)COC(N)O → CCSC(=O)COC=N.O: +10.6 ± 0.7
CCC1(C(O)O)C(C)=C1P → CCC1(C=O)C(C)=C1P.O: +7.4 ± 0.7
NC1CN(O)C=N1 → NC1=NC=NC1.O: -37.4 ± 0.5
C=CC(O)(F)NN=C → C=C/C(F)=N/N=C.O: +13.3 ± 0.6
OCC=C=C=CP → C=C=C=C=CP.O: +18.2 ± 0.5
CCC(O)(O)ON → CCC(=O)ON.O: +0.3 ± 0.5
NN[C@@H](O)[C@@H](Br)[C@@H](O)F → N/N=C/[C@@H](Br)[C@@H](O)F.O: +8.4 ± 0.6
CC[C@@](Cl)(OC)[C@@](O)(F)NO → CCC(Cl)(OC)/C(F)=N\O.O: +16.9 ± 0.8
CN(C)C(O)NO → CN(C)C(=N)O.O: -41.2 ± 0.5
CC[C@@](Cl)(OC)[C@@](O)(F)NO → CCC(Cl)(OC)/C(F)=N/O.O: +13.2 ± 0.8
CC(C)C1=NCC(O)C1 → CC(C)C1=NCC=C1.O: +8.2 ± 0.6
OC(O)NN=C=S → O.O/C=N/N=C=S: +5.5 ± 0.5
C=C(N)C1=CC(O)NC=C1 → C=C(N)c1ccncc1.O: -10.7 ± 0.7
C=NC1=NC[C@@H](O)[C@]1(N)[SiH3] → C=NC1=NC=CC1(N)[SiH3].O: +10.9 ± 0.7
C/N=C1/CC(O)CO1 → C/N=C1/CC=CO1.O: +11.7 ± 0.6
CC1NC/C1=C/CO → C=CC1=CNC1C.O: +7.2 ± 0.6
C/C=N\[C@@H](O)[C@@H](O)C#CNC → C/C=N\C(O)C=C=C=NC.O: +13.5 ± 0.8
NN1CB(S)CC1O → NN1C=CB(S)C1.O: +5.4 ± 0.6
C#C[SiH2]C(O)P → C#C[SiH2]C=P.O: +5.8 ± 0.4
CN(N)C(O)(O)N=O → CN(N)C(=O)N=O.O: +3.2 ± 2.1
CCN(O)C(C)(N)O → CCN([O-])C(C)=[NH2+].O: +8.6 ± 0.6